Calculated barriers (gas phase, no zero-point energy; relative to separate molecules; machine-learned potential, ±2 kJ/mol)

CC(C)(Br)CN.S=C=CC(=S)Br

| product | barrier (kJ/mol) | kind |
|---|---|---|
| C=C(C)CN.S=C(Br)/C=C(\S)Br | 178 |  |

OC[C@H](Br)[C@@H](O)[C@@H]1CO1

| product | barrier (kJ/mol) | kind |
|---|---|---|
| O[C@H]1[C@@H](O)COC[C@@H]1Br | 230 |  |
| OC/C=C(\O)C(Br)CO | 278 |  |
| O.OC/C(Br)=C\C1CO1 | 317 | loss of water |
| OC[C@H]1[C@H](O)[C@@]1(Br)CO | 324 |  |

C=C/N=C1\SC1(C)O

| product | barrier (kJ/mol) | kind |
|---|---|---|
| C=CNC(=S)C(C)=O | 29 |  |
| C=C/N=C(\S)C(C)=O | 45 |  |
| CC(O)=S.[C-]#[N+]C=C | 128 | retro-[2+1] cycloaddition |
| C[C@]1(O)S[C@@]12CC=N2 | 195 | ring closure (ring of 4) |
| C=C/N=C(/O)C(C)=S | 200 |  |
| C=C/N=C(/C)C(O)=S | 239 |  |